Loss of hydrogen, calculated barrier and reaction energy (gas phase, electronic energies; products apart; closed-shell steps only)

barrier, reaction energy in kJ/mol
- C1[SiH2]S1 → C1=[SiH]S1.[H][H]: 399 ± 1, 280 ± 1
- N/C=C(/N)CCl → N=CC(=N)CCl.[H][H]: 423 ± 2, 125 ± 2
- O[C@@H]1CC[C@H](F)C1 → O=C1CCC(F)C1.[H][H]: 392 ± 2, 84 ± 2
- COC(N)CN → COC(=N)CN.[H][H]: 410 ± 2, 82 ± 2
- SC(S)C1CC1 → S=C(S)C1CC1.[H][H]: 343 ± 2, 91 ± 2
- NC1(N)CC=CC1 → NC1(N)C=CC=C1.[H][H]: 294 ± 2, 152 ± 2